Lowest calculated barriers found (gas phase, no zero-point energy; products apart; closed-shell steps only; ±0.6 kcal/mol)

From N[C@@H]1C[C@@]1(S)Cl

| product | barrier (kcal/mol) | reaction energy (kcal/mol) |
|---|---|---|
| C=C(S)C(N)Cl | 30.5 | -12.3 |
| Cl.NC1CC1=S | 53.1 | 24.3 |
| CC(N)C(=S)Cl | 58.8 | -15.9 |
| Cl.NC1C=C1S | 59.4 | 35.8 |

From N/C=C1\NC=CC(N)\C1=C/F

| product | barrier (kcal/mol) | reaction energy (kcal/mol) |
|---|---|---|
| N=C[C@@H]1NC=C[C@@H](N)/C1=C\F | 68.7 | 5.8 |
| N=C[C@@H]1[C@H](N)C(=C=CN)[C@H]1F | 80.5 | 35.7 |

From CNC/N=C(\C#N)CO

| product | barrier (kcal/mol) | reaction energy (kcal/mol) |
|---|---|---|
| C=N.C=NC(C#N)CO | 48.6 | 23.1 |
| CN1CN=C(CO)C1=N | 57.3 | -17.8 |
| C=N/C(C#N)=C\O.CN | 59.0 | 10.3 |
| C=O.CNCN=C=C=N | 66.4 | 67.9 |

From CCC/C(=C\F)CC

| product | barrier (kcal/mol) | reaction energy (kcal/mol) |
|---|---|---|
| CCC[C@@H]1[C@H](C)[C@H]1F | 82.8 | 9.1 |